[1,3] shift of a group, calculated (electronic energies, gas phase; closed-shell steps only; from a machine-learned potential)

(reaction energy, barrier; kJ/mol)
C=C([C@@H]1S[C@H]1N)P(C)C>>CP(C)C1=CC(N)SC1  -64 ± 3  223 ± 9
C/C=C1/NO1>>CC1NC1=O  -185 ± 1  54 ± 9
CCC#CC(C)(F)OC>>CCC(=C=C(C)F)OC  +16 ± 3  273 ± 3
C=COC=O>>O=CCC=O  -2 ± 1  203 ± 1